Easiest reactions found, calculated (electronic energies, gas phase; reactants and products apart; ±0.02 eV)

From C[SiH2]/C(S)=C\SC

| product | barrier (eV) | reaction energy (eV) | kind |
|---|---|---|---|
| C[SiH2]C(=S)CSC | 2.38 | 0.00 | [1,3] hydrogen shift |
| C.C/[SiH]=C(/S)C=S | 3.03 | +1.12 | loss of methane |
| CS/C=C/[SiH](C)S | 3.09 | -1.13 |  |
| C[SiH2]/C([SH2+])=[C-]\SC | 3.20 | +3.17 | [1,3] hydrogen shift |
| C[SiH2]/C(=C\S)SC | 3.45 | +0.03 |  |

From CC(C)N1C=CS1.SCC1=CS1

| product | barrier (eV) | reaction energy (eV) | kind |
|---|---|---|---|
| CC(C)N1SCC1SCC1=CS1 | 0.78 | -1.06 | addition |